Computed reactions, easiest found (gas phase, no zero-point energy; relative to separate molecules; products apart, ions in contact; closed-shell steps only; from a machine-learned potential)

product, barrier, reaction energy (kcal/mol)

# C/N=N/C1CO1.C=C(O)C(C)=S
CC(=S)C(C)(O)N(C)/N=C1\CO1	46 ± 1	-6 ± 1  (addition)
C/C(O)=C(\C)[S-].C/N=N/C1C=[O+]1	47 ± 2	43 ± 2  (hydrogen transfer between molecules)

* * *

# C=C(O)C(C)(O)C(=O)O
C=C1OC(O)(O)C1(C)O	49 ± 1	21 ± 1
C=C(O)C1(C)OC1(O)O	52 ± 1	26 ± 1
C=C(O)C(C)=O.O.[C-]#[O+]	57 ± 1	18 ± 1
CC(=O)C(C)(O)C(=O)O	60 ± 1	-15 ± 1  ([1,3] hydrogen shift)
C/C(O)=C(/O)CO[C]O	75 ± 1	49 ± 1  ([2,3] sigmatropic shift)
C/C(O)=C(\O)CO[C]O	81 ± 1	55 ± 1  ([2,3] sigmatropic shift)
C.C=C(O)C(=O)C(=O)O	90 ± 1	15 ± 1  (loss of methane)

* * *

# C/C=N/C(=O)/C(CN)=N\C
C=N/C(CN)=C(O)/N=C/C	40 ± 1	3 ± 1  ([1,5] hydrogen shift)
CC#N.CNC(=C=O)CN	58 ± 1	19 ± 1

* * *

# CCC1=C=CN=C1OC
COC1=C2CCC2C=N1	31 ± 2	-35 ± 2
C/C=C1/C=CN=C1OC	45 ± 2	-66 ± 2  ([1,3] hydrogen shift)
CCC1=C=CN(C)C1=O	54 ± 2	-25 ± 2  ([1,3] shift of a group)
CCC#C/C=N\C(C)=O	58 ± 2	-51 ± 2

* * *

# C=C1[C@@H]2[C@@H](C)[C@H]12.CC(C)=C(S)Cl
C=C(C)[C@@](S)(Cl)[C@]1(C)[C@@H]2[C@@H](C)[C@@H]21	40 ± 1	-24 ± 1  (addition)

* * *

# CO[C@@H](Br)C[C@H](C)N(C)S
C=CCC(Br)OC.CNS	74 ± 1	23 ± 1